Computed reactant, transition state and product (gas phase, no zero-point energy; ±0.7 kcal/mol)

C#CCOC(C)C/N=C\C → C/C=N\CC(C)=O.C=C=C

Reactant (Å):
C -3.09 -0.32 2.72
C -2.24 -1.08 2.33
C -1.19 -1.98 1.83
O -0.12 -1.30 1.21
C -0.49 -0.53 0.07
C -0.93 -1.40 -1.09
C 0.75 0.29 -0.26
N 0.42 1.23 -1.32
C 1.32 2.02 -1.74
C 2.75 2.13 -1.29
H -3.84 0.34 3.07
H -0.76 -2.53 2.67
H -1.65 -2.71 1.16
H -1.29 0.16 0.34
H -1.05 -0.77 -1.98
H -0.17 -2.16 -1.30
H -1.88 -1.89 -0.90
H 1.55 -0.39 -0.57
H 1.07 0.80 0.64
H 1.02 2.72 -2.52
H 3.41 2.09 -2.15
H 3.03 1.36 -0.58
H 2.91 3.11 -0.82

Transition state (Å), 45.4 kcal/mol above it:
C -2.21 -0.22 1.43
C -2.03 -1.25 2.16
C -1.11 -2.29 2.10
O 0.04 -1.88 0.82
C -0.27 -0.97 -0.05
C -0.94 -1.42 -1.32
C 0.72 0.17 -0.14
N 0.14 1.31 -0.85
C 0.90 2.28 -1.17
C 2.37 2.45 -0.92
H -2.86 0.62 1.31
H -0.39 -2.37 2.90
H -1.48 -3.24 1.74
H -1.31 -0.25 0.53
H -1.30 -0.57 -1.90
H -0.22 -1.98 -1.93
H -1.77 -2.08 -1.08
H 1.62 -0.20 -0.66
H 1.02 0.45 0.87
H 0.41 3.10 -1.70
H 2.91 2.39 -1.87
H 2.77 1.71 -0.24
H 2.56 3.44 -0.51

Product (Å), at -5.6 kcal/mol:
C -2.44 0.90 1.03
C -1.97 -0.12 1.71
C -1.49 -1.14 2.36
O 0.77 -2.74 0.22
C 0.34 -1.80 -0.41
C -0.86 -1.91 -1.32
C 1.05 -0.46 -0.30
N 0.37 0.62 -0.99
C 0.97 1.73 -1.12
C 2.34 2.10 -0.64
H -3.35 1.40 1.34
H -0.78 -1.01 3.16
H -1.78 -2.15 2.10
H -1.92 1.25 0.15
H -1.64 -1.23 -0.97
H -0.59 -1.58 -2.32
H -1.21 -2.93 -1.32
H 2.07 -0.62 -0.68
H 1.14 -0.25 0.77
H 0.43 2.51 -1.65
H 3.05 2.05 -1.46
H 2.70 1.46 0.16
H 2.34 3.13 -0.28

Bond lengths, start to saddle to product (Å; atoms in order): C3-O4 1.41, 1.76, 3.50; C5-H14 1.09, 1.38, 3.84; C1-H14 3.02, 1.27, 1.08